[R]C1=CCC1 with methyl vinyl ether (addition): computed barriers against R (gas phase, no zero-point energy; relative to separate molecules; lowest routes found)

R = oxiranyl: C1=C(C2CO2)CC1.C=COC → CO[C@H](C)[C@H]1CC=C1[C@H]1CO1

barrier, kJ/mol
C=COC.CCC1=CCC1 → CCC1=CC[C@H]1[C@H](C)OC: 167 ± 2
C=COC.CSC1=CCC1 → CO[C@H](C)[C@H]1CC=C1SC: 163 ± 3
C1=C(C2CO2)CC1.C=COC → CO[C@H](C)[C@H]1CC=C1[C@H]1CO1: 180 ± 2
C=COC.FC1=CCC1 → CO[C@H](C)[C@H]1CC=C1F: 173 ± 3
C1=CCC1.C=COC → CO[C@H](C)[C@@H]1C=CC1: 174 ± 1
C=COC.CC(=O)CC1=CCC1 → CO[C@H](C)[C@H]1CC=C1CC(C)=O: 171 ± 2